Lowest calculated barriers found (gas phase, no zero-point energy; products apart; from a machine-learned potential)

reactant: C=C(C)C(O)CC(=O)COC(F)(F)F
product: C=C1C[C@@](O)(COC(F)(F)F)C[C@@H]1O
barrier: 46.3 ± 1.0 kcal/mol
reaction energy: -6.8 ± 1.0 kcal/mol

reactant: C=C(C)C(O)CC(=O)COC(F)(F)F
product: C=C(C)/C=C/C(=O)COC(F)(F)F.O
barrier: 65.5 ± 1.0 kcal/mol
reaction energy: 7.9 ± 1.0 kcal/mol

reactant: C=C(C)C(O)CC(=O)COC(F)(F)F
product: C=C(C)C(O)/C=C(/O)COC(F)(F)F
barrier: 72.9 ± 1.0 kcal/mol
reaction energy: 12.7 ± 1.0 kcal/mol

reactant: O=C(CBr)CC(O)[SiH3]
product: C=C(O)CBr.O=C[SiH3]
barrier: 39.3 ± 0.6 kcal/mol
reaction energy: 30.6 ± 0.6 kcal/mol

reactant: O=C(CBr)CC(O)[SiH3]
product: O[C@@H]1C[C@@H](CBr)O[SiH2]1
barrier: 48.1 ± 0.6 kcal/mol
reaction energy: -32.1 ± 0.6 kcal/mol

reactant: O=C(CBr)CC(O)[SiH3]
product: O[C@@]1(CBr)C[C@@H]([SiH3])O1
barrier: 52.9 ± 0.6 kcal/mol
reaction energy: 12.1 ± 0.6 kcal/mol

reactant: O=C(CBr)CC(O)[SiH3]
product: O.O=C(/C=C/[SiH3])CBr
barrier: 60.0 ± 0.6 kcal/mol
reaction energy: 8.9 ± 0.6 kcal/mol

reactant: O=C(CBr)CC(O)[SiH3]
product: O/C(=C/Br)CC(O)[SiH3]
barrier: 67.9 ± 0.6 kcal/mol
reaction energy: 12.7 ± 0.6 kcal/mol

reactant: O=C(CBr)CC(O)[SiH3]
product: CC(=O)CC(O)[SiH2]Br
barrier: 75.4 ± 0.7 kcal/mol
reaction energy: -40.8 ± 0.6 kcal/mol

reactant: O=C(CBr)CC(O)[SiH3]
product: O/C(=C\C(O)[SiH3])CBr
barrier: 76.7 ± 0.6 kcal/mol
reaction energy: 8.1 ± 0.6 kcal/mol

reactant: O=C(CBr)CC(O)[SiH3]
product: CBr.O=C1CC([SiH3])O1
barrier: 81.7 ± 0.6 kcal/mol
reaction energy: 11.5 ± 0.6 kcal/mol

reactant: O=C(CBr)CC(O)[SiH3]
product: CC(=O)CBr.O=C[SiH3]
barrier: 95.5 ± 0.6 kcal/mol
reaction energy: 20.6 ± 0.6 kcal/mol

reactant: C#CCC(O)CC(=O)CO
product: C#CCC=O.C=C(O)CO
barrier: 43.4 ± 0.4 kcal/mol
reaction energy: 31.1 ± 0.4 kcal/mol

reactant: C#CCC(O)CC(=O)CO
product: C=C=C.O=CCC(=O)CO
barrier: 48.1 ± 0.4 kcal/mol
reaction energy: 19.6 ± 0.4 kcal/mol

reactant: C#CCC(O)CC(=O)CO
product: C#CC[C@@H](O)C[C@]1(O)CO1
barrier: 59.8 ± 0.4 kcal/mol
reaction energy: 18.9 ± 0.4 kcal/mol

reactant: C#CCC(O)CC(=O)CO
product: C#CC/C=C/C(=O)CO.O
barrier: 65.6 ± 0.4 kcal/mol
reaction energy: 15.3 ± 0.4 kcal/mol

reactant: C#CCC(O)CC(=O)CO
product: C#CCC(O)C/C(O)=C\O
barrier: 73.2 ± 0.4 kcal/mol
reaction energy: 12.2 ± 0.4 kcal/mol

reactant: C#CCC(O)CC(=O)CO
product: C#CCC=O.CC(=O)CO
barrier: 92.6 ± 0.4 kcal/mol
reaction energy: 18.0 ± 0.4 kcal/mol

reactant: C#CCC(O)CC(=O)CO
product: C#CC.O=CCC(=O)CO
barrier: 94.9 ± 0.4 kcal/mol
reaction energy: 18.2 ± 0.4 kcal/mol

reactant: COCCC(=O)CC(O)Cl
product: COCCC(=O)CC=O.Cl
barrier: 35.1 ± 0.7 kcal/mol
reaction energy: 12.3 ± 0.7 kcal/mol

reactant: COCCC(=O)CC(O)Cl
product: COCCC(=O)/C=C/O.Cl
barrier: 43.4 ± 0.7 kcal/mol
reaction energy: 16.6 ± 0.7 kcal/mol

reactant: COCCC(=O)CC(O)Cl
product: COCC[C@@]1(O)C[C@H](Cl)O1
barrier: 55.5 ± 0.7 kcal/mol
reaction energy: 10.0 ± 0.7 kcal/mol

reactant: COCCC(=O)CC(O)Cl
product: COCC/C(O)=C/C(O)Cl
barrier: 69.8 ± 0.7 kcal/mol
reaction energy: 10.7 ± 0.7 kcal/mol

reactant: COCCC(=O)CC(O)Cl
product: COC/C=C(/O)CC(O)Cl
barrier: 69.9 ± 0.7 kcal/mol
reaction energy: 11.1 ± 0.7 kcal/mol

reactant: COCCC(=O)CC(O)Cl
product: COCCC(C)=O.O=CCl
barrier: 90.0 ± 0.7 kcal/mol
reaction energy: 11.0 ± 0.7 kcal/mol

reactant: CC(=O)CC(O)C(C)(C)C
product: C=C(C)O.CC(C)(C)C=O
barrier: 39.7 ± 0.4 kcal/mol
reaction energy: 25.9 ± 0.4 kcal/mol

reactant: CC(=O)CC(O)C(C)(C)C
product: C/C(O)=C/C(O)C(C)(C)C
barrier: 55.2 ± 0.4 kcal/mol
reaction energy: 9.5 ± 0.4 kcal/mol

reactant: CC(=O)CC(O)C(C)(C)C
product: CC(C)(C)C=O.CC(C)=O
barrier: 88.6 ± 0.4 kcal/mol
reaction energy: 14.9 ± 0.4 kcal/mol

reactant: CC(=O)CC(O)C(C)(C)C
product: C.C=C=O.CC(C)(C)C=O
barrier: 89.2 ± 0.4 kcal/mol
reaction energy: 40.5 ± 0.4 kcal/mol

reactant: CC(=O)CC(O)C(C)(C)C
product: CC(=O)CC=O.CC(C)C
barrier: 93.7 ± 0.4 kcal/mol
reaction energy: 19.0 ± 0.4 kcal/mol

reactant: CP(C)C(O)CC(=O)CS
product: CP(C)[C@@H](O)C[C@@]1(O)CS1
barrier: 38.1 ± 0.7 kcal/mol
reaction energy: 9.1 ± 0.7 kcal/mol

reactant: CP(C)C(O)CC(=O)CS
product: CPC.O=CCC(=O)CS
barrier: 47.1 ± 0.7 kcal/mol
reaction energy: 17.9 ± 0.7 kcal/mol

reactant: CP(C)C(O)CC(=O)CS
product: CP(C)/C=C/C(=O)CS.O
barrier: 63.3 ± 0.7 kcal/mol
reaction energy: 9.1 ± 0.7 kcal/mol

reactant: CP(C)C(O)CC(=O)CS
product: CP(C)(O)=CCC(=O)CS
barrier: 67.7 ± 2.1 kcal/mol
reaction energy: -6.1 ± 0.7 kcal/mol

reactant: CP(C)C(O)CC(=O)CS
product: CC(O)P(C)C.O=C1CS1
barrier: 71.2 ± 0.7 kcal/mol
reaction energy: 26.8 ± 0.7 kcal/mol

reactant: CC(=O)OC(O)CC(=O)CCC#N
product: CC(=O)O.N#CCCC(=O)CC=O
barrier: 23.6 ± 0.9 kcal/mol
reaction energy: 16.4 ± 0.9 kcal/mol

reactant: CC(=O)OC(O)CC(=O)CCC#N
product: C=C(O)CCC#N.CC(=O)OC=O
barrier: 43.0 ± 0.9 kcal/mol
reaction energy: 28.6 ± 0.9 kcal/mol

reactant: CC(=O)OC(O)CC(=O)CCC#N
product: CC(=O)O.N#CCCC(=O)/C=C/O
barrier: 43.9 ± 0.9 kcal/mol
reaction energy: 19.5 ± 0.9 kcal/mol

reactant: CC(=O)OC(O)CC(=O)CCC#N
product: C=CC(=O)CC(O)OC(C)=O.[C-]#[NH+]
barrier: 109.7 ± 0.9 kcal/mol
reaction energy: 47.3 ± 0.9 kcal/mol

reactant: CC(=O)OC(O)CC(=O)CCC#N
product: COC(O)CC(=O)CCC#N.[C-]#[O+]
barrier: 116.0 ± 0.9 kcal/mol
reaction energy: 29.9 ± 0.9 kcal/mol

reactant: CP(C)CC(=O)CC(O)S
product: C=C(O)CP(C)C.OC=S
barrier: 34.9 ± 0.7 kcal/mol
reaction energy: 21.5 ± 0.7 kcal/mol

reactant: CP(C)CC(=O)CC(O)S
product: CP(C)CC(=O)CC=S.O
barrier: 42.8 ± 0.7 kcal/mol
reaction energy: 13.5 ± 0.7 kcal/mol

reactant: CP(C)CC(=O)CC(O)S
product: CP(C)CC(=O)CC=O.S
barrier: 47.9 ± 0.7 kcal/mol
reaction energy: 12.8 ± 0.7 kcal/mol

reactant: CP(C)CC(=O)CC(O)S
product: CP(C)C[C@@]1(O)C[C@@H](S)O1
barrier: 52.3 ± 0.7 kcal/mol
reaction energy: 12.8 ± 0.7 kcal/mol

reactant: CP(C)CC(=O)CC(O)S
product: CC(=O)CP(C)C.OC=S
barrier: 75.3 ± 0.7 kcal/mol
reaction energy: 9.2 ± 0.7 kcal/mol

reactant: CCCC(=O)CCO
product: C=C(O)CCC.C=O
barrier: 42.7 ± 0.3 kcal/mol
reaction energy: 32.0 ± 0.3 kcal/mol

reactant: CCCC(=O)CCO
product: CCCC1(O)CCO1
barrier: 54.2 ± 0.3 kcal/mol
reaction energy: 15.2 ± 0.3 kcal/mol

reactant: CCCC(=O)CCO
product: CCC/C(O)=C/CO
barrier: 57.2 ± 0.3 kcal/mol
reaction energy: 10.0 ± 0.3 kcal/mol

reactant: CCCC(=O)CCO
product: C=CC(=O)CCC.O
barrier: 63.2 ± 0.3 kcal/mol
reaction energy: 13.9 ± 0.3 kcal/mol

reactant: CCCC(=O)CCO
product: C=C.C=C(O)CCO
barrier: 64.5 ± 0.3 kcal/mol
reaction energy: 38.0 ± 0.3 kcal/mol

reactant: CCCC(=O)CCO
product: C=C.CCCC(=O)O
barrier: 67.6 ± 0.3 kcal/mol
reaction energy: 7.0 ± 0.3 kcal/mol

reactant: CCCC(=O)CCO
product: CC/C=C(/O)CCO
barrier: 72.0 ± 0.3 kcal/mol
reaction energy: 12.9 ± 0.3 kcal/mol

reactant: CCCC(=O)CCO
product: CCC.O=C1CCO1
barrier: 86.0 ± 0.3 kcal/mol
reaction energy: 14.6 ± 0.3 kcal/mol

reactant: CCCC(=O)CCO
product: C=O.CCCC(C)=O
barrier: 95.5 ± 0.4 kcal/mol
reaction energy: 20.6 ± 0.3 kcal/mol

reactant: CP(C)CC(=O)CCO
product: C=C(O)CCO.C=PC
barrier: 51.4 ± 0.6 kcal/mol
reaction energy: 40.4 ± 0.6 kcal/mol

reactant: CP(C)CC(=O)CCO
product: CP(C)CC1(O)CCO1
barrier: 52.9 ± 0.6 kcal/mol
reaction energy: 14.9 ± 0.6 kcal/mol

reactant: CP(C)CC(=O)CCO
product: CP(C)/C=C(\O)CCO
barrier: 68.1 ± 0.7 kcal/mol
reaction energy: 6.9 ± 0.6 kcal/mol

reactant: CP(C)CC(=O)CCO
product: CP(C)C.O=C1CCO1
barrier: 83.1 ± 0.6 kcal/mol
reaction energy: 12.1 ± 0.6 kcal/mol

reactant: CP(C)CC(=O)CCO
product: CCO.CP(C)C=C=O
barrier: 90.8 ± 0.6 kcal/mol
reaction energy: 23.3 ± 0.6 kcal/mol

reactant: CP(C)CC(=O)CCO
product: C=O.CC(=O)CP(C)C
barrier: 94.3 ± 0.6 kcal/mol
reaction energy: 18.0 ± 0.6 kcal/mol

reactant: NCC(=O)CCO
product: C=C(O)CN.C=O
barrier: 42.3 ± 0.5 kcal/mol
reaction energy: 30.2 ± 0.5 kcal/mol

reactant: NCC(=O)CCO
product: NCC1(O)CCO1
barrier: 53.0 ± 0.5 kcal/mol
reaction energy: 13.7 ± 0.5 kcal/mol

reactant: NCC(=O)CCO
product: C=CC(=O)CN.O
barrier: 57.3 ± 0.5 kcal/mol
reaction energy: 13.8 ± 0.5 kcal/mol

reactant: NCC(=O)CCO
product: NC/C(O)=C/CO
barrier: 57.6 ± 0.5 kcal/mol
reaction energy: 10.2 ± 0.5 kcal/mol

reactant: NCC(=O)CCO
product: OCCC1(O)CN1
barrier: 64.5 ± 0.5 kcal/mol
reaction energy: 23.7 ± 0.5 kcal/mol

reactant: NCC(=O)CCO
product: N/C=C(/O)CCO
barrier: 70.2 ± 0.5 kcal/mol
reaction energy: 11.8 ± 0.5 kcal/mol

reactant: NCC(=O)CCO
product: NC/C(O)=C\CO
barrier: 70.9 ± 0.5 kcal/mol
reaction energy: 14.8 ± 0.5 kcal/mol

reactant: NCC(=O)CCO
product: CN.O=C1CCO1
barrier: 84.6 ± 0.5 kcal/mol
reaction energy: 16.2 ± 0.5 kcal/mol

reactant: NCC(=O)CCO
product: C=O.CC(=O)CN
barrier: 94.5 ± 0.5 kcal/mol
reaction energy: 20.4 ± 0.5 kcal/mol

reactant: O=C(CF)C[C@@H](O)[C@@H]1CO1
product: C=C(O)CF.O=CC1CO1
barrier: 43.6 ± 0.7 kcal/mol
reaction energy: 27.5 ± 0.7 kcal/mol

reactant: O=C(CF)C[C@@H](O)[C@@H]1CO1
product: O[C@]1(CF)C[C@H]([C@@H]2CO2)O1
barrier: 52.7 ± 0.7 kcal/mol
reaction energy: 9.0 ± 0.7 kcal/mol

reactant: O=C(CF)C[C@@H](O)[C@@H]1CO1
product: O/C(=C\[C@@H](O)[C@@H]1CO1)CF
barrier: 59.2 ± 0.7 kcal/mol
reaction energy: 10.5 ± 0.7 kcal/mol

reactant: O=C(CF)C[C@@H](O)[C@@H]1CO1
product: O=CCC(O)CC(=O)CF
barrier: 62.8 ± 2.1 kcal/mol
reaction energy: -22.4 ± 0.7 kcal/mol

reactant: O=C(CF)C[C@@H](O)[C@@H]1CO1
product: O=C(CF)C/C(O)=C/CO
barrier: 70.8 ± 0.7 kcal/mol
reaction energy: -13.4 ± 0.7 kcal/mol

reactant: O=C(CF)C[C@@H](O)[C@@H]1CO1
product: O.O=C(CF)C/C=C1/CO1
barrier: 84.3 ± 0.7 kcal/mol
reaction energy: 22.5 ± 0.7 kcal/mol

reactant: O=C(CF)C[C@@H](O)[C@@H]1CO1
product: CC(=O)CF.O=CC1CO1
barrier: 91.0 ± 0.7 kcal/mol
reaction energy: 16.5 ± 0.7 kcal/mol

reactant: O=C(CF)C[C@@H](O)[C@@H]1CO1
product: C1CO1.O=CCC(=O)CF
barrier: 91.3 ± 0.7 kcal/mol
reaction energy: 21.9 ± 0.7 kcal/mol